Computed reactions, easiest found (electronic energies, gas phase; reactants and products apart; closed-shell steps only)

C=C=CC(C)C.F

| product | reaction energy (eV) | barrier (eV) | kind |
|---|---|---|---|
| C/C(F)=C/C(C)C | -1.13 ± 0.02 | 1.88 ± 0.02 | addition |
| C/C(F)=C\C(C)C | -1.18 ± 0.02 | 1.97 ± 0.02 | addition |
| C=CC(F)C(C)C | -1.06 ± 0.02 | 2.03 ± 0.02 | addition |
| C=C(F)CC(C)C | -1.17 ± 0.02 | 2.08 ± 0.02 | addition |
| CC(C)/C=C\CF | -0.91 ± 0.02 | 2.28 ± 0.02 | addition |
| CC(C)/C=C/CF | -0.99 ± 0.02 | 2.29 ± 0.02 | addition |


C=C=C[Si](C)(C)C.F

| product | reaction energy (eV) | barrier (eV) | kind |
|---|---|---|---|
| C=C=C.C[Si](C)(C)F | -1.38 ± 0.02 | 1.52 ± 0.03 |  |
| C/C(F)=C/[Si](C)(C)C | -1.17 ± 0.02 | 1.72 ± 0.03 | addition |
| C.C=C=C[Si](C)(C)F | -1.61 ± 0.02 | 1.80 ± 0.02 |  |
| C=C(F)C[Si](C)(C)C | -1.04 ± 0.03 | 1.94 ± 0.02 | addition |
| C=CC(F)[Si](C)(C)C | -0.66 ± 0.03 | 2.24 ± 0.02 | addition |
| C[Si](C)(C)/C=C/CF | -0.75 ± 0.02 | 2.48 ± 0.02 | addition |


C=C=COC(F)(F)F.OO

| product | reaction energy (eV) | barrier (eV) | kind |
|---|---|---|---|
| OOC/C=C\OC(F)(F)F | -1.43 ± 0.03 | 1.90 ± 0.03 | addition |
| C=C=COO.OC(F)(F)F | -0.24 ± 0.03 | 2.48 ± 0.03 |  |


C=C=CC(F)F.OO

| product | reaction energy (eV) | barrier (eV) | kind |
|---|---|---|---|
| C=CC(OO)C(F)F | -1.21 ± 0.02 | 2.09 ± 0.02 | addition |


C=C=CP(C)C.S

| product | reaction energy (eV) | barrier (eV) | kind |
|---|---|---|---|
| C=CC(S)P(C)C | -1.28 ± 0.02 | 1.77 ± 0.09 | addition |
| C/C(S)=C\P(C)C | -1.48 ± 0.02 | 2.03 ± 0.02 | addition |
| C=C(S)CP(C)C | -1.42 ± 0.02 | 2.04 ± 0.02 | addition |


C=C=CBr.S

| product | reaction energy (eV) | barrier (eV) | kind |
|---|---|---|---|
| C/C(S)=C\Br | -1.59 ± 0.02 | 2.10 ± 0.02 | addition |
| C=C(S)CBr | -1.59 ± 0.02 | 2.30 ± 0.02 | addition |


C=C=CC(C)(C)C.S

| product | reaction energy (eV) | barrier (eV) | kind |
|---|---|---|---|
| C=C(S)CC(C)(C)C | -1.38 ± 0.02 | 2.11 ± 0.03 | addition |
| C/C(S)=C/C(C)(C)C | -1.40 ± 0.02 | 2.19 ± 0.03 | addition |


C=C=CS(C)=O.S

| product | reaction energy (eV) | barrier (eV) | kind |
|---|---|---|---|
| [CH2-]/C(S)=C/[S+](C)O | -0.51 ± 0.02 | 0.77 ± 0.02 | addition |
| [CH2-]/C(S)=C\[S+](C)O | -0.48 ± 0.02 | 0.94 ± 0.02 | addition |
| C/C(S)=C\S(C)=O | -1.52 ± 0.02 | 2.15 ± 0.02 | addition |


C=C=CC(N)=O.S

| product | reaction energy (eV) | barrier (eV) | kind |
|---|---|---|---|
| C=C(S)/C=C(/N)O | -0.64 ± 0.02 | 0.92 ± 0.02 | addition |
| C=C(S)CC(N)=O | -1.40 ± 0.02 | 2.31 ± 0.02 | addition |


C=C=CCF.S

| product | reaction energy (eV) | barrier (eV) | kind |
|---|---|---|---|
| C=C(S)CCF | -1.47 ± 0.02 | 2.14 ± 0.02 | addition |
| C/C(S)=C\CF | -1.47 ± 0.02 | 2.26 ± 0.02 | addition |


C=C=CNC(C)=O.S

| product | reaction energy (eV) | barrier (eV) | kind |
|---|---|---|---|
| C=C/C=N/C(C)=O.S | -0.42 ± 0.02 | 0.88 ± 0.02 |  |
| C=C(S)CNC(C)=O | -1.50 ± 0.02 | 2.50 ± 0.02 | addition |


C=C=Cc1ccncc1.S

| product | reaction energy (eV) | barrier (eV) | kind |
|---|---|---|---|
| C/C(S)=C/c1ccncc1 | -1.49 ± 0.03 | 2.18 ± 0.03 | addition |
| C=C(S)Cc1ccncc1 | -1.34 ± 0.03 | 2.26 ± 0.03 | addition |
| C=C=CC1(S)C=CN=CC1 | 0.69 ± 0.03 | 2.54 ± 0.09 | addition |